Calculated barriers (gas phase, no zero-point energy; relative to separate molecules; closed-shell steps only; ±0.7 kcal/mol)

CN(C)CC(=N)c1cccs1

| product | barrier (kcal/mol) | kind |
|---|---|---|
| CN(C)/C=C(/N)c1cccs1 | 63 | [1,3] hydrogen shift |
| CN(C)CC#N.[c-]1ccc[sH+]1 | 96 |  |
| CN(C)CC#N.c1ccsc1 | 101 |  |

C=COC.CC(=N)C(F)F

| product | barrier (kcal/mol) | kind |
|---|---|---|
| C=C(NC(C)OC)C(F)F | 38 | addition |
| COC(C)NC(C)=C(F)F | 44 | addition |
| COC(C)/N=C(/C)C(F)F | 51 | addition |
| COC(C)/N=C(\C)C(F)F | 52 | addition |
| C=C(NCCOC)C(F)F | 52 | addition |
| COCC/N=C(/C)C(F)F | 57 | addition |
| CO/C=C/C(C)(N)C(F)F | 74 | addition |